Calculated reactions (electronic energies, gas phase; closed-shell steps only)

reactant: O=C(/C=C\C(O)C1CC1)B(O)O
product: C=CC(=O)B(O)O.O=CC1CC1
barrier: 74.9 ± 2.2 kcal/mol


reactant: NCC(O)/C=C/C(=O)C=O
product: NC[C@@H]1O[C@H]1CC(=O)C=O
barrier: 68.5 ± 0.7 kcal/mol

reactant: NCC(O)/C=C/C(=O)C=O
product: N/C=C/C=C/C(=O)C=O.O
barrier: 73.1 ± 0.7 kcal/mol

reactant: NCC(O)/C=C/C(=O)C=O
product: CN.O=C/C=C/C(=O)C=O
barrier: 99.3 ± 0.7 kcal/mol

reactant: NCC(O)/C=C/C(=O)C=O
product: C=N.O=CC(=O)/C=C/CO
barrier: 105.0 ± 0.7 kcal/mol


reactant: C=CCC(=O)/C=C\C(O)C(=C)C
product: C=CCC(=O)[C@@H]1C[C@@]2(C)[C@@H]1[C@H]2O
barrier: 73.8 ± 2.1 kcal/mol


reactant: COc1ccc(C(=O)/C=C/C(O)S)cc1
product: COc1ccc(C(=O)/C=C/C=O)cc1.S
barrier: 45.1 ± 1.1 kcal/mol